Computed barriers and reaction energies (electronic energies, gas phase; products apart, ions in contact; closed-shell steps only; from a machine-learned potential)

N[C:1](PO)([OH:2])[OH:3] → N[C:1](PO)=[O:3].[OH2:2] (loss of water): broken C1–O2, O3–H4; formed O2–H4; barrier 30.1 ± 0.4 kcal/mol, ΔE = -6.6 ± 0.4 kcal/mol

OP[C:2](O)([NH2:1])[OH:3] → OP[C:2](O)=[O:3].[NH3:1] (loss of ammonia): broken N1–C2, O3–H4; formed N1–H4; barrier 38.5 ± 0.4 kcal/mol, ΔE = -3.9 ± 0.4 kcal/mol

OP[C:2](O)([NH2:1])[OH:3] → OP[C:2](O)=[NH:1].[OH2:3] (loss of water): broken N1–H4, C2–O3; formed O3–H4; barrier 55.0 ± 0.4 kcal/mol, ΔE = +6.7 ± 0.4 kcal/mol

CCC1=C(F)[C:1](Cl)([Cl:2])[NH:3]C1C → CCC1=C(F)[C:1](Cl)=[N:3]C1C.[ClH:2] (loss of hydrogen chloride): broken C1–Cl2, N3–H4; formed Cl2–H4; barrier 18.8 ± 0.8 kcal/mol, ΔE = +5.7 ± 0.8 kcal/mol

CCC1=C(F)C(Cl)(Cl)[NH:1][CH:2]1[CH3:3] → CC/C(=C(\F)C(Cl)(Cl)[NH2:1])[CH:2]=[CH2:3] (rearrangement): broken N1–C2, C3–H4; formed N1–H4; barrier 78.2 ± 0.8 kcal/mol, ΔE = +17.6 ± 0.8 kcal/mol

CC[C:1]1=[C:2](F)[C:3](Cl)([Cl:4])[NH:5]C1C → CC[C@@H:1]1[C@@H](C)[N:5]=[C:3](Cl)[C@:2]1(F)[Cl:4] (rearrangement): broken C3–Cl4, N5–H6; formed C1–H6, C2–Cl4; barrier 88.0 ± 0.9 kcal/mol, ΔE = -8.5 ± 0.8 kcal/mol

CC1=[C:1]([Br:2])NCCO1 → CC1=[C:1]=[NH+]CCO1.[Br-:2] (dissociation): broken C1–Br2; barrier 55.2 ± 0.6 kcal/mol, ΔE = +47.1 ± 0.6 kcal/mol

C[C:1]1=[C:2]([Br:3])NCC[O:4]1 → C/[C:1](=[C:2]1/NCC[O:4]1)[Br:3] (rearrangement): broken C1–O4, C2–Br3; formed C1–Br3, C2–O4; barrier 86.5 ± 0.6 kcal/mol, ΔE = -1.8 ± 0.6 kcal/mol

CC1=C(Br)[NH:1][CH2:2][CH2:3]O1 → C/C(O[CH3:3])=C(\Br)[N:1]=[CH2:2] (rearrangement): broken N1–H4, C2–C3; formed C3–H4; barrier 107.9 ± 0.6 kcal/mol, ΔE = +24.8 ± 0.6 kcal/mol